Calculated reactions, lowest barriers found (gas phase, electronic energies; closed-shell steps only; from a machine-learned potential, ±0.5 kcal/mol)

Reactant: CC(=O)c1cccc(C2CCC2)c1
Product: C=C(O)c1cccc(C2CCC2)c1
Barrier: 67.1 kcal/mol
Reaction energy: 12.7 kcal/mol